Easiest reactions found, calculated (gas phase, electronic energies; reactants and products apart; machine-learned potential)

Reactions of O=C[C@@H]1[C@H](O)[C@H]1F
→ O=CC(F)/C=C\O: barrier 45 ± 2 kJ/mol; energy change -43 ± 2 kJ/mol
→ O=CCC(F)C=O: barrier 203 ± 9 kJ/mol; energy change -70 ± 2 kJ/mol
→ O/C=C\C(F)=C/O: barrier 234 ± 2 kJ/mol; energy change -19 ± 2 kJ/mol
→ O=C=CC(O)CF: barrier 242 ± 2 kJ/mol; energy change -37 ± 2 kJ/mol
→ O[C@H]1O[C@@H]2[C@@H](F)[C@@H]21: barrier 246 ± 2 kJ/mol; energy change 90 ± 2 kJ/mol
→ O/C=C1/[C@H](O)[C@H]1F: barrier 302 ± 2 kJ/mol; energy change 91 ± 2 kJ/mol
→ F.O=CC1C=C1O: barrier 364 ± 2 kJ/mol; energy change 134 ± 2 kJ/mol

Reactions of C=CCC(Cl)N(N)SCC
→ C=C/C=C\N(N)SCC.Cl: barrier 157 ± 3 kJ/mol; energy change 77 ± 3 kJ/mol
→ C=CC[C-](Cl)N([NH3+])SCC: barrier 303 ± 3 kJ/mol; energy change 293 ± 3 kJ/mol
→ CCSN(N)C(Cl)C1CC1: barrier 331 ± 9 kJ/mol; energy change 43 ± 3 kJ/mol
→ C[C@@H]1CCC[C@H](Cl)N(N)S1: barrier 395 ± 3 kJ/mol; energy change -87 ± 3 kJ/mol

Reactions of B/C=C1/BN(C)CC1=C
→ B=CC1=C(C)CN(C)B1: barrier 64 ± 3 kJ/mol; energy change 43 ± 3 kJ/mol
→ BCC12C=C1BN(C)C2: barrier 203 ± 3 kJ/mol; energy change 196 ± 3 kJ/mol

Reactions of N=CC1=CC(O)N1
→ N=CC(=N)/C=C/O: barrier 83 ± 2 kJ/mol; energy change -74 ± 2 kJ/mol
→ N=CC(=N)/C=C\O: barrier 142 ± 2 kJ/mol; energy change -106 ± 2 kJ/mol
→ N=CC(=N)CC=O: barrier 234 ± 2 kJ/mol; energy change -86 ± 2 kJ/mol
→ C=C(C=N)NC=O: barrier 244 ± 2 kJ/mol; energy change -158 ± 2 kJ/mol
→ N=CC1=NC=C1.O: barrier 287 ± 2 kJ/mol; energy change 183 ± 2 kJ/mol

Reactions of COOC1OS1.O[C@@H]1[C@@H](S)N1O
→ COOC(O)S[N+]1([O-])C(O)C1S: barrier 84 ± 4 kJ/mol; energy change -111 ± 4 kJ/mol

Reactions of SCC1=NCC=CC1
→ C=CC=C.N#CCS: barrier 225 ± 2 kJ/mol; energy change 109 ± 2 kJ/mol
→ SC[C@@]12C[C@@H]1CC=N2: barrier 265 ± 2 kJ/mol; energy change 38 ± 2 kJ/mol
→ SC[C@@H]1C=C[C@H]2CN12: barrier 268 ± 2 kJ/mol; energy change 93 ± 2 kJ/mol
→ SC[C@@H]1C=C[C@@H]2CN21: barrier 290 ± 2 kJ/mol; energy change 101 ± 2 kJ/mol
→ C1CC2CC(=N1)CS2: barrier 291 ± 2 kJ/mol; energy change 39 ± 2 kJ/mol

Reactions of CB1CO1.CC/C=C(/O)S
→ CC/C=C(\S)OB(C)OC: barrier 87 ± 3 kJ/mol; energy change -280 ± 3 kJ/mol
→ CC/C=C(\S)COB(C)O: barrier 191 ± 3 kJ/mol; energy change -333 ± 3 kJ/mol

Reactions of CCC(N)C/N=C/N
→ CCC(N)CNC=N: barrier 203 ± 2 kJ/mol; energy change -1 ± 2 kJ/mol
→ CC[C@@H]1CN[C@H](N)N1: barrier 256 ± 3 kJ/mol; energy change 1 ± 2 kJ/mol
→ CC[C@@H]1CN[C@@H](N)N1: barrier 257 ± 3 kJ/mol; energy change 1 ± 2 kJ/mol
→ C=NCN.CCC=N: barrier 261 ± 2 kJ/mol; energy change 135 ± 2 kJ/mol
→ CCC1CN=CN1.N: barrier 286 ± 2 kJ/mol; energy change 15 ± 2 kJ/mol
→ CC/C=C/N=C/N.N: barrier 298 ± 2 kJ/mol; energy change 49 ± 2 kJ/mol